Computed reactions, easiest found (gas phase, electronic energies; products apart; closed-shell steps only; from a machine-learned potential)

{
  "reactant": "O=C(O)C(CCl)CC1CC1",
  "reactions_kj_mol": [
    {
      "product": "C=CCCC(CCl)C(=O)O",
      "barrier": 302,
      "reaction_energy": -19,
      "error": 9
    },
    {
      "product": "ClCCCC1CC1.O=C=O",
      "barrier": 315,
      "reaction_energy": -19,
      "error": 3,
      "type": "loss of carbon dioxide"
    },
    {
      "product": "OC(CCl)CC1CC1.[C-]#[O+]",
      "barrier": 465,
      "reaction_energy": 103,
      "error": 3,
      "type": "loss of carbon monoxide"
    }
  ]
}